Isomers, calculated energies in kcal/mol (gas phase, no zero-point energy; best shapes found; ±0.5 kcal/mol)

isomer,energy
C=CC(=O)OC(=C)C,0.0
C=C(C)OC(=C)C=O,18.3
C=C(C)O[C@@]12C[C@@H]1O2,76.1

isomer,energy
CC1=NC=NCN1,0.0
CC1=NCNC=N1,0.6
CC1N=CN=CN1,1.9
C=C1N=CNCN1,11.1
C[C@@]12N=CN[C@@H]1N2,18.3
C[C@@]12NC=N[C@@H]1N2,18.5
C=N/C=N\C(C)=N,22.5

isomer,energy
CNP(C=C=O)CC=O,0.0
C#COP(NC)OC=C,18.2
C#COC1CP(NC)O1,31.7

isomer,energy
CC/C(C)=C(\C=O)C(C)OC,0.0
COC(C)C1=C(C)CCOC1,1.5
C=C(C)/C(=C/C)C(OC)OC,18.7
C=C(C)/C(=C\OC)C(C)OC,20.5
CO[C@@H](C)C1=C(C)C[C@H]1OC,25.4

isomer,energy
CC[Si@@H]1O[C@H]2C[C@@]2(F)O1,0.0
C=C1O[SiH2][C@H](C)O[C@@H]1F,26.5
C[C@@H]1O[C@]2(F)C[C@@H]2O[SiH2]1,39.6
CC(OC1(F)C=C1)[SiH2]O,64.4
C[C@H](O)[SiH2]O[C@H]1C=C1F,79.8

isomer,energy
C=C1CC=C(CC)C1CCC,0.0
CCC[C@@]12C[C@@H]1CC=C2CC,4.4
CCC[C@@H]1C(CC)=C[C@H]2C[C@@H]12,6.4